Easiest reactions found, calculated (electronic energies, gas phase; relative to separate molecules; products apart, ions in contact; closed-shell steps only)

product, barrier, reaction energy (eV)

C=CC(=C)C.COCCS
C=C(C)[C@@H](C)[C@H](CS)OC	3.85 ± 0.03	-0.93 ± 0.03  (addition)


C=CC(O)(Cl)Br.CSCNC=N
CSCN/C=[NH+]/C/C=C(/O)Br.[Cl-]	1.00 ± 0.04	-0.72 ± 0.04
CSC/N=C/NCCC(O)(Cl)Br	1.69 ± 0.04	-0.99 ± 0.04  (addition)
CSCN(C=N)[C@@H](C)[C@](O)(Cl)Br	2.81 ± 0.04	-0.88 ± 0.04  (addition)


CN(C)C.[N-]=[N+]=NCCO
C[N+](C)(C)[N-]CCO.N#N	1.47 ± 0.03	-0.62 ± 0.03  (substitution at nitrogen)


COCC(C)ON=C=N
COCC(C)=O.N#CN	1.36 ± 0.03	-1.86 ± 0.03
C/C=C\OC.N=CN=O	2.49 ± 0.09	1.14 ± 0.03
COCC(C)ON1C=N1	2.96 ± 0.03	1.60 ± 0.03


SCc1ccco1.c1ccncc1
SCC1=C[C@@H]2[C@H]3C=C[C@H](N=C3)[C@@H]2O1	1.57 ± 0.04	0.34 ± 0.04  ([4+2] cycloaddition)
SCc1ccc(C2C=CCC=N2)o1	2.30 ± 0.04	0.32 ± 0.04  (addition)


CCN=C1COC1
C=C=NCC.C=O	2.36 ± 0.09	0.66 ± 0.02  (retro-[2+2] cycloaddition)
C=C.N=C1COC1	3.14 ± 0.02	0.99 ± 0.02  (loss of ethylene)
CCNC1=COC1	3.84 ± 0.02	0.42 ± 0.02  ([1,3] hydrogen shift)